Computed reactions and their energies (gas phase, electronic energies; relative to separate molecules; products apart, ions in contact; closed-shell steps only)

C[C@](Cl)(CO)[C@@H](Cl)N=O

| product | reaction energy (kJ/mol) | kind |
|---|---|---|
| C/C(CO)=C(\Cl)N=O.Cl | +57 ± 3 | loss of hydrogen chloride |
| C=C(Cl)CO.O/N=C/Cl | +55 ± 3 |  |
| C/C(Cl)=C/O.O/N=C/Cl | +23 ± 3 |  |
| C=C(CO)C(Cl)N=O.Cl | +87 ± 3 | loss of hydrogen chloride |
| C/C(=C\O)C(Cl)N=O.Cl | +58 ± 3 | loss of hydrogen chloride |
| C[C@@](O)(CCl)[C@@H](Cl)N=O | -9 ± 3 |  |
| CC(Cl)(CO)/C(Cl)=N\O | -46 ± 3 | [1,3] hydrogen shift |

C#CC(COC)C(C)=O

| product | reaction energy (kJ/mol) | kind |
|---|---|---|
| COCc1ccoc1C | -126 ± 2 |  |
| C#C/C(COC)=C(\C)O | +8 ± 2 | [1,3] hydrogen shift |
| COCC1=C=COC1C | +150 ± 2 |  |
| C=C=CCOC.C=C=O | +113 ± 2 | loss of ketene |
| C#CC(COC)C(=C)O | +41 ± 2 | [1,3] hydrogen shift |
| C#CCCOC.C=C=O | +112 ± 2 | loss of ketene |

C=CN1N2CN12.C=NC1=NSC=C1

| product | reaction energy (kJ/mol) | kind |
|---|---|---|
| C1=CC2=NCCC(N3N4CN43)N2S1 | -113 ± 4 | [4+2] cycloaddition |
| C=CN1N2C(C/N=C3/C=CSN3)N12 | -36 ± 4 | addition |
| C=C(N1SC=C/C1=N/C)N1N2CN21 | +6 ± 4 | addition |

C/C(O)=[O+]\CCCl

| product | reaction energy (kJ/mol) | kind |
|---|---|---|
| CC#[O+].OCCCl | +75 ± 2 |  |

CO[SiH2]C(C)F

| product | reaction energy (kJ/mol) | kind |
|---|---|---|
| CC[SiH](F)OC | -259 ± 2 |  |
| C=C[SiH2]OC.F | +40 ± 2 | loss of hydrogen fluoride |
| C/C=[SiH]/OC.F | +125 ± 2 | loss of hydrogen fluoride |
| C/C=[SiH]\OC.F | +125 ± 2 | loss of hydrogen fluoride |
| CO/[SiH]=C(/C)F.[H][H] | +248 ± 2 | loss of hydrogen |
| CO[Si@H]1C[C@@H]1F.[H][H] | +210 ± 2 | loss of hydrogen |

N[C@H]1OSC[C@@H](O)N1S

| product | reaction energy (kJ/mol) | kind |
|---|---|---|
| NC(NS)OSCC=O | +29 ± 3 |  |
| N=COSCC(O)NS | +42 ± 3 |  |
| N[C@@H](O)N(S)[C@H](O)C=S | +7 ± 3 |  |